Calculated reaction energies (electronic energies, gas phase; relative to the pair in contact; products in contact; ±0.4 kcal/mol)

reaction, reaction energy (kcal/mol)
CC#CC=O.CC(=O)[O-]>>C=C=C=C[O-].CC(=O)O  10.3
CC#CC=O.CC(=O)[O-]>>CC(=O)OC(C)=C=C[O-]  8.0
CC#CC=O.CC(=O)[O-]>>C/[C-]=C(/C=O)OC(C)=O  24.7
CC#CC=O.CC(=O)[O-]>>CC(=O)OC=O.[C-]#CC  30.7